Loss of ethylene: 6 computed examples (gas phase, electronic energies; products apart; closed-shell steps only)

reaction energy in eV
CC=C=C(C=O)CC | C=C.CCC#CC=O | 1.49 ± 0.01
CCN(N)C=C=C(C)C=S | C/C(C=S)=C/C=N\N.C=C | 0.05 ± 0.03
C=C(CCC)C(Br)NC | C=C.C=C(C)C(Br)NC | 1.09 ± 0.03
CCSC(C)C[SiH3] | C=C.CC(S)C[SiH3] | 1.09 ± 0.02
CCOC(=O)O | C=C.O=C(O)O | 0.79 ± 0.01
CCONC(C)(O)CSC=O | C=C.CC(O)(CSC=O)NO | 0.94 ± 0.03